Lowest calculated barriers found (gas phase, no zero-point energy; reactants and products apart; closed-shell steps only)

reaction, barrier, reaction energy (eV)
FCSSCC1CCC1 >> FC=S.SCC1CCC1  3.16 ± 0.03  1.02 ± 0.03
FCSSCC1CCC1 >> C=CCCCSSCF  3.35 ± 0.09  -0.15 ± 0.03
FCSSCC1CCC1 >> FCSCSC1CCC1  4.23 ± 0.03  0.33 ± 0.03
CSSCC1CO1 >> CSSCCC=O  2.53 ± 0.09  -0.99 ± 0.02
CSSCC1CO1 >> CSS/C=C\CO  2.62 ± 0.02  -0.46 ± 0.02
CSSCC1CO1 >> CSS/C=C/CO  2.62 ± 0.02  -0.43 ± 0.02
CSSCC1CO1 >> CSSCC(C)=O  2.64 ± 0.09  -1.23 ± 0.02
CSSCC1CO1 >> CS.S=CC1CO1  2.97 ± 0.02  1.21 ± 0.02
C#CCSSCCC(=O)O >> C#CCSSCC.O=C=O  3.41 ± 0.03  -0.26 ± 0.03
C#CCSSCCC(=O)O >> C#CCSSCC=C=O.O  3.46 ± 0.03  1.62 ± 0.03
ClC1N=N1.SC1C=CCC1 >> S[C@H]1CC=C[C@@H]1N1N[C@@H]1Cl  1.12 ± 0.03  -0.65 ± 0.03
ClC1N=N1.SC1C=CCC1 >> SC1=C[C@H](N2N[C@@H]2Cl)CC1  1.15 ± 0.03  -0.67 ± 0.03
ClC1N=N1.SC1C=CCC1 >> S[C@H]1CC=C[C@H]1N1N[C@H]1Cl  1.26 ± 0.03  -0.67 ± 0.03
ClC1N=N1.SC1C=CCC1 >> SC1=C[C@H](N2N[C@H]2Cl)CC1  1.49 ± 0.03  -0.77 ± 0.03
CSCSSCC(F)F >> CSSCSCC(F)F  2.35 ± 0.03  0.02 ± 0.03
CSCSSCC(F)F >> CSCSS/C=C/F.F  2.87 ± 0.03  0.91 ± 0.03
CSCSSCC(F)F >> CC(F)F.CSC=S=S  2.88 ± 0.09  1.10 ± 0.03
CSCSSCC(F)F >> CSCS.FC(F)C=S  3.06 ± 0.03  1.43 ± 0.03
CSCSSCC(F)F >> CSC=S.FC(F)CS  3.10 ± 0.03  0.75 ± 0.03
CSCSSCC(F)F >> CSCSSC(F)CF  3.26 ± 0.03  0.40 ± 0.03
CSCSSCC(F)F >> C.FC(F)CSSC=S  3.42 ± 0.09  0.63 ± 0.03
C=CCSSCC1CC1 >> C=CC=S.SCC1CC1  2.97 ± 0.09  1.06 ± 0.03
C=CCSSCC1CC1 >> C=CCSSC/C=C/C  3.04 ± 0.09  -0.27 ± 0.03
C=CCSSCC1CC1 >> C=CCCSSCC=C  3.05 ± 0.09  -0.22 ± 0.03
C=CCSSCC1CC1 >> C=CCS.S=CC1CC1  3.11 ± 0.09  1.10 ± 0.03
C=CCSSCC1CC1 >> C=CCSSCC(=C)C  3.14 ± 0.09  -0.36 ± 0.03
C=CCSSCC1CC1 >> C=C1CC1.C=CCSS  3.68 ± 0.09  1.60 ± 0.03
C=CCSSCC1CC1 >> C1CSSCC2(C1)CC2  4.02 ± 0.03  -0.82 ± 0.03
C=CCSSCC1CC1 >> C1CSSC(C2CC2)C1  4.13 ± 0.03  -0.86 ± 0.03
CCC(Cl)N1CCC1 >> C=C.C=NC(Cl)CC  2.84 ± 0.09  0.93 ± 0.02
CCC(Cl)N1CCC1 >> CC/C=N/CCCCl  2.86 ± 0.02  -0.39 ± 0.02
BC1=NC=C(C)C1 >> BC1C=C(C)C=N1  1.02 ± 0.02  -0.04 ± 0.02
BC1=NC=C(C)C1 >> BC1=CC(C)C=N1  1.10 ± 0.02  0.06 ± 0.02
BC1=NC=C(C)C1 >> BC1CC(=C)C=N1  3.32 ± 0.02  0.36 ± 0.02
CO/C=C(\C)COC(C)O >> CC=O.CO/C=C(\C)CO  2.02 ± 0.02  0.60 ± 0.02
CO/C=C(\C)COC(C)O >> CO[C@H]1O[C@H](C)OC[C@@H]1C  2.45 ± 0.02  -0.75 ± 0.02
CO/C=C(\C)COC(C)O >> C=CO.CO/C=C(\C)CO  3.13 ± 0.02  1.00 ± 0.02
CO/C=C(\C)COC(C)O >> C=C(C)[C@H](OC)O[C@H](C)O  3.30 ± 0.09  -0.19 ± 0.02
CO/C=C(\C)COC(C)O >> C.CO/C=C(\C)COC=O  3.95 ± 0.02  -0.07 ± 0.02
NP1C=NOCC1P >> C=CP.N/P=C\N=O  2.02 ± 0.02  1.77 ± 0.02
NP1C=NOCC1P >> NP1CN2OCC1P2  2.25 ± 0.09  -0.39 ± 0.02
NP1C=NOCC1P >> C#N.C=O.N/P=C\P  2.28 ± 0.09  0.42 ± 0.02
NP1C=NOCC1P >> N=CP(N)C(P)C=O  2.31 ± 0.09  -1.26 ± 0.02
NP1C=NOCC1P >> C=C(P)P(N)CN=O  3.20 ± 0.02  0.78 ± 0.02
NP1C=NOCC1P >> P[C@H]1CON[C@H]2NP21  3.39 ± 0.02  0.90 ± 0.02
NP1C=NOCC1P >> N=C1OCC(P)P1N  3.52 ± 0.02  -1.68 ± 0.02
CCCSSC >> C=S.CCCS  3.08 ± 0.02  1.43 ± 0.02
CCCSSC >> CCC=S.CS  3.10 ± 0.02  1.20 ± 0.02
CCCSSC >> C=CC.CSS  3.29 ± 0.02  1.09 ± 0.02
CCCSSC >> CCSCSC  4.11 ± 0.02  0.30 ± 0.02
CC1=COCNS1 >> C=N.CC(=S)C=O  1.39 ± 0.02  0.80 ± 0.02
CC1=COCNS1 >> C=NSC(C)C=O  2.27 ± 0.02  0.21 ± 0.02
CC1=COCNS1 >> CC(=S)COC=N  3.26 ± 0.02  -0.11 ± 0.02